Calculated barriers (electronic energies, gas phase; closed-shell steps only; machine-learned potential)

# C=C(S)C(C)(O)C(C)C
* C/C(O)=C(\C)S.C=CC, activation energy 57 ± 1 kcal/mol  (loss of propene)
* C=CS.CC(=O)C(C)C, activation energy 57 ± 2 kcal/mol
* CC(=S)C(C)(O)C(C)C, activation energy 57 ± 1 kcal/mol  ([1,3] hydrogen shift)
* CC(C)[C@@]1(C)O[C@]1(C)S, activation energy 65 ± 1 kcal/mol

---

# CN1CCCCO1
* C/N=C/CCCO, activation energy 57 ± 2 kcal/mol
* C=NCCCCO, activation energy 60 ± 1 kcal/mol
* C=CCCN(C)O, activation energy 81 ± 1 kcal/mol

---

# CC(C)(O)C(=C=N)ON
* CC(C)=C(C#N)ON.O, activation energy 43 ± 1 kcal/mol  (loss of water)
* CC(C)=O.NC#CON, activation energy 47 ± 1 kcal/mol  (loss of acetone)
* CC(C)(O)C#CN.N=O, activation energy 51 ± 1 kcal/mol
* CC(C)(O)C1(ON)C=N1, activation energy 66 ± 1 kcal/mol
* CC1(C)OC(N)=C1ON, activation energy 71 ± 1 kcal/mol

---

# CC1=CC2C=COC(=C1)C2
* CC1=C[C@@]23C[C@H]4[C@@H]1[C@H]4[C@@H]2O3, activation energy 38 ± 1 kcal/mol
* CC1=C[C@@]23C[C@@]2(C=CO3)C1, activation energy 60 ± 1 kcal/mol
* CC1=CC2=CC(C=CO2)C1, activation energy 67 ± 1 kcal/mol  ([1,5] hydrogen shift)
* CC1=C=C2C[C@@H]3[C@H](CO2)[C@H]13, activation energy 71 ± 1 kcal/mol